Isomers by computed energy, kJ/mol (gas phase, no zero-point energy; best shapes found; from a machine-learned potential)

CCc1ccsc1SN < C#CC(CC)C(=S)SN < C#C/C(CC)=C(\S)SN < CCC1=C=CSC1SN < CCC1(SN)C=C=CS1
0, 177 ± 3, 204 ± 3, 306 ± 3, 316 ± 9

---

NSC(C=O)C1=NCCC1 < NS/C(CO)=C1\CCC=N1 < CCCc1nocc1SN < NSC1(C2=NCCC2)CO1 < NSC1=C2CCCN2OC1
0, 24 ± 3, 75 ± 3, 93 ± 3, 172 ± 3

---

O=c1ccoc(CCO)c1 < O=C1C=CO[C@H]2CCO[C@H]12 < O=C1C=COC2(CCO2)C1 < C=CO/C(C=C=O)=C/CO < O=C1[C@H]2CO/C(=C/CO)[C@@H]12
0, 49 ± 2, 59 ± 2, 174 ± 2, 192 ± 2

---

CNN1C(=O)[SiH2]C1F < CNN1C(O)=[SiH]C1F < C[NH2+]N1C(=O)[SiH2][C-]1F
0, 125 ± 2, 262 ± 2

---

C[C@H]1/C(=C/C=O)[C@@H]1C=O < C=CC(=C=CCO)C=O < CC1C(C=O)=C1/C=C\O < CC1C(=C=O)/C1=C\CO < C[C@H]1C2=CO[C@@H]3[C@H](O)[C@@]213
0, 34 ± 2, 47 ± 2, 88 ± 2, 236 ± 2

---

C=C(C)/C(N)=C(/F)C#N < CC1=C(N)C(F)(C#N)C1 < CC(=C=N)CC(F)C#N < CC(=C=N)CC(F)=C=N
0, 22 ± 3, 47 ± 3, 172 ± 3